[1,3] shift of a group, calculated barrier (gas phase, electronic energies; closed-shell steps only)

barrier in eV
- NC#CC(F)CCl → NC(F)=C=CCCl: 2.44 ± 0.02
- C/C(Cl)=C(\Br)C(=O)O → CC(O)(Cl)C(Br)=C=O: 2.75 ± 0.02
- CS(=O)(=O)CC#N → C=S(C)(=O)OC#N: 3.79 ± 0.02
- CCNO/N=C(\Cl)OC → CCNC(Cl)(N=O)OC: 1.97 ± 0.09
- CC(=O)NCC#N → CC(=N)OCC#N: 3.16 ± 0.02
- C=C=C1OCCCO1 → C=C1CCCOC1=O: 3.06 ± 0.02
- CO/C=C(/C)NOC → COC(OC)C(C)=N: 1.69 ± 0.09
- C[C@H](Br)[C@](Cl)(C#CN=O)CF → CC(Br)C(=C=C(Cl)N=O)CF: 1.87 ± 0.03
- C=CC(F)ON → NO/C=C/CF: 2.48 ± 0.02
- CP(C)CS(=O)(=O)Cl → C=S(=O)(Cl)OP(C)C: 2.52 ± 0.02
- CSC#CCF → C=C=C(F)SC: 2.83 ± 0.02
- N#CC[SiH3] → C=C=N[SiH3]: 2.46 ± 0.01
- OC1C=C(CCl)C1 → OC1(CCl)C=CC1: 3.14 ± 0.02
- C=C(C)C1CO1 → CC1=CCOC1: 2.46 ± 0.09
- C=C(CCO)C1CO1 → OCCC1=CCOC1: 2.34 ± 0.09
- COS/C(O)=C(\C)S → COC(C)(S)C(O)=S: 1.99 ± 0.09
- CP(C)CC#N → C=C=NP(C)C: 3.28 ± 0.02
- ClC1CC12C=C2 → Cl[C@H]1C[C@H]2C=C12: 2.48 ± 0.02
- N#CCF → C=C=NF: 4.27 ± 0.09